Easiest reactions found, calculated (electronic energies, gas phase; from a machine-learned potential, ±0.03 eV)

Reactant: CC(C(=O)CC=O)=S(C)(=O)[O-]
Product: C=C(C(=O)CC[O-])S(C)(=O)=O
Barrier: 2.05 eV
Reaction energy: 1.41 eV

Reactant: CC(C(=O)CC=O)=S(C)(=O)[O-]
Product: C=S([O-])(O)=C(C)C(=O)CC=O
Barrier: 2.64 eV
Reaction energy: 2.13 eV

Reactant: CC(C(=O)CC=O)=S(C)(=O)[O-]
Product: CC1(S(C)(=O)=O)O[CH-]CC1=O
Barrier: 2.93 eV
Reaction energy: 2.32 eV

Reactant: CC(C(=O)CC=O)=S(C)(=O)[O-]
Product: CC(C(=O)/C=C/O)=S(C)(=O)[O-]
Barrier: 3.09 eV
Reaction energy: 0.47 eV